Isomers by computed energy, kJ/mol (gas phase, no zero-point energy; best shapes found)

isomer,energy
S=C1CCNCC1,0
C=C1CCNCS1,15 ± 2
SC1=CCNCC1,17 ± 2
C=NCCC(C)=S,65 ± 2
C=C1CCN(C)S1,75 ± 2
C=NCCC(=C)S,84 ± 2

isomer,energy
O=NC1=CCCC1=O,0
O=C1ON=C1C1CC1,29 ± 9
O=C1CC2CON=C12,52 ± 9
O=C=C(N=O)C1CC1,99 ± 9
O=C=C=CCCN=O,153 ± 9

isomer,energy
CC(/C=C/F)c1ccc(F)cc1,0
F/C=C/CCc1ccc(F)cc1,0
FC/C=C\Cc1ccc(F)cc1,7 ± 4
FC[C@H]1C[C@H]1c1ccc(F)cc1,20 ± 4
F/C=C\C/C=C1/C=CC(F)=CC1,122 ± 4
FC[C@H]1C[C@H]1C1=CCC(F)=C=C1,336 ± 4

isomer,energy
C=C(CC)C(=N)C#CBr,0
NC1=C(CC#CBr)CC1,46 ± 3
C#CCCC(N)=C=CBr,55 ± 3
C=C1CCC1(N)C#CBr,63 ± 3
C[C@]12CC[C@@]1(C#CBr)N2,89 ± 3